Computed reactions, easiest found (electronic energies, gas phase; products apart; closed-shell steps only; ±2 kJ/mol)

Start: CC#CNC1ON1C
- CC#CN/C=[N+](/C)[O-]: barrier 150 kJ/mol; reaction energy -49 kJ/mol
- C/N=C/OC(C)=C=N: barrier 184 kJ/mol; reaction energy -197 kJ/mol
- C=NC(O)NC#CC: barrier 210 kJ/mol; reaction energy -165 kJ/mol

Start: O=C1C=C(O)OC(=S)C1=O
- O=C1C=C(O)OC1=O.[C-]#[S+]: barrier 194 kJ/mol; reaction energy 112 kJ/mol
- O=C(O)/C=C1/OC(=S)C1=O: barrier 199 kJ/mol; reaction energy 10 kJ/mol
- O=C=CC(=O)C(=O)C(O)=S: barrier 208 kJ/mol; reaction energy -11 kJ/mol
- O=C=CC(=O)C(=O)C(=O)S: barrier 215 kJ/mol; reaction energy -13 kJ/mol
- O=C1CC(=O)C(=O)C(=S)O1: barrier 244 kJ/mol; reaction energy -26 kJ/mol
- O=C1C(=S)OC(O)=C=C1O: barrier 281 kJ/mol; reaction energy 172 kJ/mol

Start: N#CC1(Cl)CCCC1
- Cl.N#CC1=CCCC1: barrier 250 kJ/mol; reaction energy 49 kJ/mol
- ClC1=NC12CCCC2: barrier 271 kJ/mol; reaction energy 157 kJ/mol
- N#CC1(CCl)CCC1: barrier 360 kJ/mol; reaction energy 73 kJ/mol
- C=CCCC(Cl)=C=N: barrier 376 kJ/mol; reaction energy 188 kJ/mol
- N=C1[C@@H]2CC[C@@]1(Cl)C2: barrier 446 kJ/mol; reaction energy 104 kJ/mol
- N=C1[C@@H]2CCC[C@]12Cl: barrier 471 kJ/mol; reaction energy 143 kJ/mol